Calculated start, saddle point and product (gas phase, no zero-point energy; ±0.7 kcal/mol)

CC(=O)N(C)CC1CO1 → CC(=O)N(C)CCC=O

20
reactant, positions in Å
C 0.9 -1.3 1.6
C -0.6 -0.9 1.4
O -1.4 -1.0 2.3
N -0.9 -0.4 0.2
C -2.3 -0.0 -0.0
C 0.0 -0.2 -0.9
C 0.6 1.2 -1.0
C 1.9 1.4 -1.6
O 1.7 1.4 -0.2
H 1.6 -0.5 1.3
H 1.0 -1.6 2.7
H 1.1 -2.2 1.0
H -2.3 1.1 -0.2
H -2.9 -0.2 0.9
H -2.7 -0.6 -0.9
H -0.5 -0.5 -1.8
H 0.8 -0.9 -0.8
H -0.2 2.0 -1.0
H 2.1 2.4 -2.0
H 2.4 0.6 -2.0

20
transition state, 61.7 kcal/mol above the reactant
C 0.2 -0.8 2.3
C -0.9 -0.4 1.3
O -2.1 -0.2 1.7
N -0.7 -0.4 -0.0
C -1.8 -0.2 -0.9
C 0.6 -0.7 -0.6
C 1.5 0.7 -0.7
C 0.8 1.7 -1.4
O 2.6 0.3 -1.3
H 1.1 -0.2 2.1
H -0.1 -0.6 3.3
H 0.5 -1.8 2.1
H -2.3 0.8 -0.7
H -2.6 -0.9 -0.7
H -1.5 -0.2 -1.9
H 0.5 -1.0 -1.6
H 1.2 -1.4 -0.0
H 1.6 1.0 0.4
H 1.4 2.4 -2.0
H -0.3 1.7 -1.6

20
product, -20.7 kcal/mol relative to the reactant
C -0.7 -0.8 2.2
C -1.5 -0.5 0.9
O -2.7 -0.3 1.0
N -0.9 -0.5 -0.3
C -1.7 -0.1 -1.4
C 0.6 -0.4 -0.4
C 2.6 1.0 -0.6
C 1.1 1.0 -0.5
O 3.2 1.2 -1.6
H 0.1 -0.0 2.3
H -1.3 -0.9 3.0
H -0.1 -1.8 2.1
H -1.7 1.0 -1.6
H -2.7 -0.5 -1.3
H -1.2 -0.5 -2.3
H 0.8 -1.0 -1.3
H 1.0 -1.0 0.4
H 3.2 0.6 0.3
H 0.7 1.5 -1.4
H 0.9 1.5 0.4

Changing bonds at start, saddle and product (Å; atoms numbered as listed): C6–C7 1.50, 1.61, 2.49; C8–O9 1.43, 2.33, 2.40; C6–C8 2.58, 2.53, 1.54


NCCOCNO → C=NO.NCCO

17
reactant, positions in Å
N 1.1 -1.0 -1.7
C 0.1 0.1 -2.0
C -0.7 0.5 -0.8
O 0.2 1.0 0.2
C -0.3 1.0 1.5
N -0.4 -0.3 2.1
O 1.0 -0.8 2.1
H 0.6 -1.9 -1.5
H 1.6 -0.7 -0.9
H 0.7 0.9 -2.4
H -0.5 -0.3 -2.8
H -1.5 1.2 -1.1
H -1.3 -0.4 -0.4
H -1.4 1.3 1.5
H 0.3 1.7 2.0
H -0.9 -1.0 1.6
H 1.2 -0.9 3.1

17
transition state, 56.9 kcal/mol above the reactant
N 0.6 -1.5 -2.0
C -0.0 -0.2 -2.1
C -0.7 0.3 -0.9
O 0.2 0.5 0.2
C -0.4 1.1 1.7
N -0.0 -0.0 2.4
O 1.3 0.1 2.9
H -0.1 -2.2 -1.7
H 1.3 -1.5 -1.2
H 0.7 0.5 -2.5
H -0.8 -0.3 -2.9
H -1.1 1.3 -1.1
H -1.5 -0.3 -0.5
H -1.4 1.2 1.5
H 0.2 2.0 1.9
H 0.2 -0.3 1.1
H 1.2 -0.3 3.7

17
product, 1.4 kcal/mol relative to the reactant
N 1.2 -1.7 -2.3
C 0.3 -0.5 -2.1
C -0.2 -0.2 -0.7
O 1.0 0.1 0.0
C -1.2 1.9 2.0
N -1.2 0.9 2.8
O 0.1 0.3 2.8
H 0.7 -2.5 -1.9
H 2.0 -1.5 -1.7
H 0.7 0.4 -2.5
H -0.6 -0.7 -2.7
H -0.9 0.6 -0.7
H -0.7 -1.1 -0.3
H -2.1 2.4 1.9
H -0.3 2.3 1.5
H 0.8 0.1 1.0
H 0.0 -0.4 3.4

Bond lengths, start to saddle to product (Å; atoms in order): O4–C5 1.41, 1.77, 3.47; N6–H16 1.01, 1.36, 2.78; O4–H16 2.63, 1.23, 0.96


CC(=O)[O-].CN(C)CS(=O)(=O)Cl → CC(=O)OCN(C)C.O=S([O-])Cl (substitution at carbon)

23
reactant, positions in Å
C 0.0 -1.5 -0.0
S -0.2 -3.2 -0.6
O -1.1 -3.3 -1.7
O 1.0 -3.9 -0.6
Cl -1.3 -3.9 1.1
N -1.2 -0.8 0.1
C -1.6 0.1 -1.0
C -1.4 -0.2 1.4
H 0.7 -1.1 -0.8
H 0.6 -1.5 0.9
H -1.5 -0.5 -1.9
H -2.6 0.3 -0.8
H -1.0 1.0 -0.9
H -1.1 -0.9 2.2
H -2.4 0.1 1.6
H -0.8 0.7 1.5
C 2.4 3.0 -0.1
C 1.3 2.1 0.2
O 0.2 2.7 0.6
O 1.4 0.9 -0.0
H 2.3 3.4 -1.2
H 2.4 3.9 0.5
H 3.4 2.5 -0.1

23
transition state, 1.5 kcal/mol above the reactant
C 0.1 -1.4 -0.0
S -0.4 -3.3 -0.5
O -1.4 -3.3 -1.6
O 0.7 -4.2 -0.5
Cl -1.6 -3.8 1.2
N -1.0 -0.6 0.1
C -1.5 0.2 -0.9
C -1.4 -0.2 1.5
H 0.7 -1.2 -0.9
H 0.7 -1.6 0.8
H -1.1 -0.2 -1.9
H -2.6 0.2 -0.9
H -1.1 1.2 -0.8
H -1.0 -0.9 2.2
H -2.5 -0.2 1.6
H -1.0 0.8 1.6
C 2.4 3.1 -0.2
C 1.4 2.0 0.1
O 0.3 2.4 0.6
O 1.7 0.8 -0.1
H 2.2 3.4 -1.2
H 2.4 3.9 0.5
H 3.4 2.6 -0.2

23
product, -24.3 kcal/mol relative to the reactant
C 0.7 -0.5 0.1
S -1.3 -3.5 -0.8
O -2.6 -2.8 -0.8
O -1.4 -4.9 -1.0
Cl -0.7 -3.3 1.6
N -0.5 -0.4 -0.4
C -0.7 -0.1 -1.8
C -1.6 0.1 0.5
H 1.4 -1.1 -0.5
H 0.7 -0.8 1.2
H 0.1 -0.5 -2.3
H -1.6 -0.4 -2.1
H -0.7 1.0 -1.9
H -1.4 -0.3 1.5
H -2.5 -0.3 0.1
H -1.6 1.2 0.5
C 2.3 2.9 0.9
C 1.5 1.6 1.1
O 0.9 1.4 2.2
O 1.5 0.8 0.1
H 1.9 3.4 -0.1
H 2.2 3.6 1.7
H 3.3 2.6 0.7

Changing bonds at start, saddle and product (Å; atoms numbered as listed): C1–S2 1.82, 2.03, 3.79; C1–O20 2.74, 2.72, 1.51